Lowest calculated barriers found (gas phase, electronic energies; reactants and products apart; closed-shell steps only; from a machine-learned potential)

Reactions of Br.O=C=Cc1cccs1
  O=C(Br)Cc1cccs1   reaction energy -27.7 ± 0.6 kcal/mol, Ea = 14.9 ± 0.6 kcal/mol  (addition)
  O=C=CC1(Br)C=CCS1   reaction energy +4.4 ± 0.6 kcal/mol, Ea = 19.0 ± 0.6 kcal/mol  (addition)
  O=C=CC1=CC(Br)CS1   reaction energy -4.2 ± 0.6 kcal/mol, Ea = 21.6 ± 0.6 kcal/mol  (addition)
  O=C(Br)/C=C1/CC=CS1   reaction energy -15.6 ± 0.6 kcal/mol, Ea = 24.0 ± 0.6 kcal/mol  (addition)
  O=C=C[C@H]1C=C[C@H](Br)S1   reaction energy +3.1 ± 0.6 kcal/mol, Ea = 30.5 ± 0.6 kcal/mol  (addition)
  O=CC(Br)c1cccs1   reaction energy -16.3 ± 0.6 kcal/mol, Ea = 30.7 ± 2.1 kcal/mol  (addition)
  O/C(Br)=C/c1cccs1   reaction energy -11.6 ± 0.6 kcal/mol, Ea = 33.8 ± 0.7 kcal/mol  (addition)

---

Reactions of C=CC(=C)C.O=C=CBr
  C=C[C@]1(C)CC(=O)[C@H]1Br   reaction energy -29.4 ± 0.6 kcal/mol, Ea = 12.7 ± 0.7 kcal/mol  ([2+2] cycloaddition)
  CC1=CCC(Br)C(=O)C1   reaction energy -55.3 ± 0.6 kcal/mol, Ea = 25.1 ± 2.1 kcal/mol  ([4+2] cycloaddition)

---

Reactions of CN(C)/C=C/B(O)O.c1cc[nH]c1
  C[N+](C)=CCB([O-])O.c1cc[nH]c1   reaction energy +24.5 ± 0.9 kcal/mol, Ea = 30.9 ± 0.9 kcal/mol

---

Reactions of C/C=C\N(C)C.O=CO
  CCC(OC=O)N(C)C   reaction energy -20.4 ± 0.6 kcal/mol, Ea = 9.3 ± 0.6 kcal/mol  (addition)
  C=CC(C(O)O)N(C)C   reaction energy +1.0 ± 0.6 kcal/mol, Ea = 44.7 ± 0.7 kcal/mol  (addition)
  CC(CN(C)C)OC=O   reaction energy -16.6 ± 0.6 kcal/mol, Ea = 67.4 ± 0.7 kcal/mol  (addition)

---

Reactions of C1=CCC=C1.CC(=O)OC=C=O
  CC(=O)O/C=C(/O)C1C=CC=C1   reaction energy -23.7 ± 0.5 kcal/mol, Ea = 27.1 ± 0.5 kcal/mol  (addition)
  CC(O)(OC=C=O)C1C=CC=C1   reaction energy +2.4 ± 0.5 kcal/mol, Ea = 40.5 ± 0.5 kcal/mol  (addition)
  CC(=O)OC(C=O)C1C=CC=C1   reaction energy -31.9 ± 0.5 kcal/mol, Ea = 42.0 ± 0.5 kcal/mol  (addition)
  CC(=O)OC#COC1C=CCC1   reaction energy +23.4 ± 0.5 kcal/mol, Ea = 47.5 ± 0.5 kcal/mol  (addition)
  CC(=O)[C@H]1C=C[C@@H](OC=C=O)C1   reaction energy 0.0 ± 0.5 kcal/mol, Ea = 51.2 ± 0.5 kcal/mol

---

Reactions of CN(C)/C=C/OC(F)(F)F.P
  CN(C)/C=C/OC(F)(F)P.F   reaction energy +3.6 ± 0.8 kcal/mol, Ea = 85.9 ± 0.8 kcal/mol
  CN(C)/C=C/P.OC(F)(F)F   reaction energy -14.0 ± 0.8 kcal/mol, Ea = 88.5 ± 0.8 kcal/mol

---

Reactions of C=CC(=O)/C(Cl)=N\N
  C=C/C(O)=C(\Cl)N=N   reaction energy +9.0 ± 0.6 kcal/mol, Ea = 11.2 ± 0.6 kcal/mol  ([1,5] hydrogen shift)
  CC1NN=C(Cl)C1=O   reaction energy -15.7 ± 0.6 kcal/mol, Ea = 63.0 ± 2.1 kcal/mol
  C=C.N=NC(Cl)=C=O   reaction energy +42.8 ± 0.6 kcal/mol, Ea = 72.7 ± 0.6 kcal/mol  (loss of ethylene)

---

Reactions of CN(C)/C=C/Oc1ccccc1.P
  C[NH+](C)[CH-]C(P)Oc1ccccc1   reaction energy +30.1 ± 0.9 kcal/mol, Ea = 46.0 ± 0.9 kcal/mol  (addition)
  CN(C)/C=C/OC1(P)C=CC=CC1   reaction energy +13.6 ± 0.9 kcal/mol, Ea = 55.9 ± 2.2 kcal/mol  (addition)
  CN(C)/C=C/O[C@@H]1C=C[C@@H](P)C=C1   reaction energy +13.6 ± 0.9 kcal/mol, Ea = 58.3 ± 0.9 kcal/mol  (addition)